OC1CS1 with 12 partners: lowest calculated barriers found (electronic energies, gas phase; relative to separate molecules; products apart, ions in contact)

| partner | products | barrier (kcal/mol) | reaction energy (kcal/mol) |
|---|---|---|---|
| ozone | O=CC[S+]=O.[O-]O | 10.5 ± 2.1 | -54.5 ± 2.1 |
| hydroxyborane | OBSCCO | 26.6 ± 0.4 | -47.1 ± 0.4 |
| cyclopentadiene | O=CCSC1C=CCC1 | 28.5 ± 0.6 | -27.5 ± 0.6 |
| hydrogen fluoride | OC(F)CS | 29.0 ± 0.4 | -20.9 ± 0.4 |
| methylamine | CNC(O)CS | 33.7 ± 0.4 | -23.1 ± 0.4 |
| ammonia | NC(O)CS | 36.5 ± 0.3 | -20.1 ± 0.4 |
| pyrrole | O[C@H]1CS[C@@H]2NC=C[C@H]12 | 38.8 ± 0.6 | -20.9 ± 0.6 |
| formic acid | O[C@H]1CS[C@@H](O)O1 | 39.0 ± 0.5 | -14.5 ± 0.5 |
| silane | [H][H].[SiH3]OC1CS1 | 39.6 ± 0.4 | -16.4 ± 0.4 |
| imidazole | C1=NC[C@H](O[C@H]2CS2)N1 | 50.1 ± 0.7 | 0.8 ± 0.6 |
| 1,3-butadiene | C/C=C\COC1CS1 | 51.6 ± 0.6 | -13.1 ± 0.6 |
| hydrogen cyanide | N=COC1CS1 | 52.8 ± 0.4 | -9.9 ± 0.4 |